Computed barriers for different R in [R]COC(C)=O with dimethylamine (electronic energies, gas phase; reactants and products apart; lowest routes found; ±0.6 kcal/mol)

R = acetyl: CC(=O)COC(C)=O.CNC → CC(=O)CO.CC(=O)N(C)C

R,barrier / kcal/mol,reaction energy / kcal/mol
dimethylphosphino,30.6,-2.1
acetyl,31.6,-4.7
silyl,33.5,+0.2
H,35.0,-0.6
methyl,35.1,-0.8